Calculated relative energies of isomers, kcal/mol (gas phase, electronic energies; best shapes found; machine-learned potential)

CC(=O)OC1=[NH+]C=CC1C(C)=O  0
CC(=O)OC1=NC=CC1C(C)=[OH+]  22 ± 1
C=C([O-])C1CC=[NH+]/C1=[O+]/C(C)=O  59 ± 2

C[C@@H]1CCCC(=O)[C@H]1C  0
C/C=C(\C)CCCC=O  25 ± 1
C/C=C(\C)CC/C=C/O  34 ± 1